Calculated barriers (electronic energies, gas phase; closed-shell steps only; from a machine-learned potential, ±0.6 kcal/mol)

**CS/C=C/N(C)CCC(=O)O**

| product | barrier (kcal/mol) |
|---|---|
| CSC1CN(C)CCC(=O)O1 | 51.9 |
| CCN(C)/C=C/SC.O=C=O | 79.8 |

**CO[C@@]1(Cl)C[C@@H](F)O1**

| product | barrier (kcal/mol) |
|---|---|
| COC1=CC(F)O1.Cl | 35.1 |
| C=C(Cl)OC.O=CF | 45.9 |
| COC(=O)CC(F)Cl | 47.2 |
| C=CF.COC(=O)Cl | 57.2 |
| CCl.O=C1CC(F)O1 | 62.3 |
| COC1(Cl)C=CO1.F | 67.5 |

**CCCN(C)/C=C/[Si](C)(C)C**

| product | barrier (kcal/mol) |
|---|---|
| C/N=C\C[Si](C)(C)C.C=CC | 64.1 |
| C=CC.CN/C=C/[Si](C)(C)C | 79.9 |
| CN1CCCC1C[Si](C)(C)C | 90.8 |